Calculated reaction energies (gas phase, no zero-point energy; products apart; closed-shell steps only; from a machine-learned potential, ±3 kJ/mol)

Start: CCC(C)/C(Br)=C(\C)N
- C/C=C(\Br)C(C)N.C=C: ΔE 138 kJ/mol
- C.C=C(N)/C(Br)=C\CC: ΔE 99 kJ/mol
Start: CCC(F)(Br)N=C=O
- CC/C(F)=N/C(=O)Br: ΔE 17 kJ/mol
- C/C=C(\Br)N=C=O.F: ΔE 62 kJ/mol
- C/C=C(/Br)N=C=O.F: ΔE 61 kJ/mol
- C/C=C(/F)Br.N#CO: ΔE 200 kJ/mol
- C/C=C(\F)Br.N#CO: ΔE 200 kJ/mol
- C=C.O=C/N=C(\F)Br: ΔE 200 kJ/mol
Start: CC1=C[C@H](C)[C@@H]1Cl
- C/C=C\C(C)=C\Cl: ΔE -19 kJ/mol
- C[C@@H]1[C@@H](Cl)[C@H]2C[C@@H]12: ΔE 28 kJ/mol
Start: COC(C)(O)C(C)(N)N
- CO[C@]1(C)O[C@]1(C)N.N: ΔE 117 kJ/mol
- CC(=O)C(C)(N)N.CO: ΔE 66 kJ/mol
- COC(C)(O)C(C)=N.N: ΔE 59 kJ/mol
- C=C(O)C(C)(N)N.CO: ΔE 112 kJ/mol
- CO[C@]1(C)N[C@@]1(C)N.O: ΔE 138 kJ/mol
- C.COC(=O)C(C)(N)N: ΔE 3 kJ/mol
- C.COC(C)(O)C(=N)N: ΔE 36 kJ/mol